Easiest reactions found, calculated (gas phase, electronic energies; relative to the pair in contact; products in contact; ±0.7 kcal/mol)

**Brc1ccccn1.C=[O+]C**
  C=O.C[n+]1ccccc1Br   activation energy 4.3 kcal/mol, ΔE -35.8 kcal/mol  (substitution at carbon)